Lowest calculated barriers found (gas phase, no zero-point energy; reactants and products apart; from a machine-learned potential, ±0.02 eV)

Reactions of CN.CN(C)CC=C=O
  CN.CN(C)CC#CO   energy change +1.36 eV, Ea = 1.53 eV
  CN(C)CCC(=O)CN   energy change -1.33 eV, Ea = 2.66 eV

Reactions of C=C(C)NC(C)N
  CC(C)=N.CC=N   energy change +0.57 eV, Ea = 1.98 eV
  C=C(C)[N-]C(C)[NH3+]   energy change +1.99 eV, Ea = 2.20 eV
  C=C(C)/N=C/C.N   energy change +0.61 eV, Ea = 2.48 eV
  CC(C)=NC(C)N   energy change -0.04 eV, Ea = 3.01 eV
  C=CNC(=C)C.N   energy change +0.75 eV, Ea = 3.19 eV
  C=C([CH2-])[NH2+]C(C)N   energy change +2.53 eV, Ea = 3.41 eV